Partners for Cc1ccc([SiH2]Cl)cc1: lowest calculated barriers found (electronic energies, gas phase; relative to separate molecules; ±4 kJ/mol)

- ozone → CC1=C[C@@H]2OOO[C@]2([SiH2]Cl)C=C1 (barrier 45 kJ/mol, reaction energy -84 kJ/mol)
- borane → BC1C=C([SiH2]Cl)CC=C1C (barrier 139 kJ/mol, reaction energy -6 kJ/mol)
- imidazole → C[C@]12C=C[C@]([SiH2]Cl)(C=C1)[C@@H]1NC=N[C@@H]12 (barrier 178 kJ/mol, reaction energy 83 kJ/mol)
- furan → Cc1ccc([Si@@H](Cl)[C@H]2C=CCO2)cc1 (barrier 143 kJ/mol, reaction energy -41 kJ/mol)
- hydroxyborane → CC1=CCC([SiH2]Cl)=CC1BO (barrier 175 kJ/mol, reaction energy -6 kJ/mol)
- formonitrile oxide → CC1=C[C@@H]2C=NO[C@]2([SiH2]Cl)C=C1 (barrier 70 kJ/mol, reaction energy -42 kJ/mol)